Computed activation energies (electronic energies, gas phase; relative to separate molecules; closed-shell steps only; machine-learned potential, ±0.04 eV)

CC(O)(OP)[PH2:1].CNCC[O:2][CH3:3]>>CNCC[O:2][PH:1]C(C)(O)OP.[CH4:3]
broken P1-H4, O2-C3; formed P1-O2, H4-C3
barrier 3.87 eV